Lowest calculated barriers found (gas phase, no zero-point energy; closed-shell steps only; ±0.6 kcal/mol)

Start: C[C@H]1O[C@H](N)C[C@H]1O
1. C[C@@H](O)[C@H](O)CC=N; barrier 60.0 kcal/mol   reaction energy 10.4 kcal/mol
2. C[C@@H](N)O[C@H](C)C=O; barrier 89.0 kcal/mol   reaction energy 9.2 kcal/mol
3. C[C@@H](O)[C@@H](C)OC=N; barrier 92.3 kcal/mol   reaction energy 4.3 kcal/mol